Computed reactions, easiest found (gas phase, electronic energies; reactants and products apart; closed-shell steps only; ±2 kJ/mol)

From CN1CC[C@H](N)[C@H]1O
1. CNCCC(N)C=O; activation energy 162 kJ/mol; reaction energy +34 kJ/mol
2. CN(C=O)CCCN; activation energy 366 kJ/mol; reaction energy -32 kJ/mol

From CCC(C)/C(C)=C\N
1. C/C=C(\C)CN.C=C; activation energy 264 kJ/mol; reaction energy +127 kJ/mol
2. C.CC/C=C(\C)C=N; activation energy 281 kJ/mol; reaction energy +57 kJ/mol
3. C/C=C(\C)C=N.CC; activation energy 283 kJ/mol; reaction energy +67 kJ/mol
4. CC[C@H](C)[C@H](C)C=N; activation energy 301 kJ/mol; reaction energy 0 kJ/mol
5. C.CC/C=C(/C)C=N; activation energy 372 kJ/mol; reaction energy +63 kJ/mol

From CC1(S)NCCC=C1O
1. CC1([S-])[NH2+]CCC=C1O; activation energy 116 kJ/mol; reaction energy +51 kJ/mol
2. CC1(S)NCCCC1=O; activation energy 259 kJ/mol; reaction energy -43 kJ/mol
3. C=C/C=C(/O)C(C)(N)S; activation energy 305 kJ/mol; reaction energy +55 kJ/mol

From C#CN(O)C=S.NC1=CON1
1. NC1=NOC1/C=C/N(O)C=S; activation energy 83 kJ/mol; reaction energy -288 kJ/mol
2. C=C(C1ONC1=N)N(O)C=S; activation energy 105 kJ/mol; reaction energy -264 kJ/mol